Lowest calculated barriers found (gas phase, no zero-point energy; products apart; closed-shell steps only; machine-learned potential)

reaction, barrier, reaction energy (kcal/mol)
CC1(C)OC1CN>>CC(C)(C=O)CN  55.3 ± 2.1  -18.1 ± 0.5
CC1(C)OC1CN>>CC(C)(O)C1CN1  58.0 ± 0.5  -2.4 ± 0.5
CC1(C)OC1CN>>C=C(C)C(O)CN  59.7 ± 0.5  -8.9 ± 0.5
CC1(C)OC1CN>>CC(C)C(=O)CN  64.6 ± 2.1  -22.0 ± 0.5
CC1(C)OC1CN>>CC(C)(O)/C=C\N  66.5 ± 0.5  -15.3 ± 0.5
CC1(C)OC1CN>>CC(C)OC1CN1  92.4 ± 0.5  9.9 ± 0.5
CC1(N)OSSO1>>CC(N)=O.O=S=S  8.6 ± 0.5  -23.1 ± 0.5
C=C(CC(=O)Cl)C(=O)OC#N>>O=C=NCC(=C=O)CC(=O)Cl  27.3 ± 0.8  -7.8 ± 0.8
C=C(CC(=O)Cl)C(=O)OC#N>>N#COC(=O)C1=CC(Cl)OC1  72.5 ± 0.8  9.5 ± 0.8
C=C(CC(=O)Cl)C(=O)OC#N>>N=C1C/C(=C\C(=O)Cl)C(=O)O1  81.1 ± 0.9  -24.8 ± 0.8
C=C(CC(=O)Cl)C(=O)OC#N>>C#CC(=O)OC#N.C=C(O)Cl  85.1 ± 0.8  64.2 ± 0.8
O=C(F)OC1CN1>>C1=NC1.O=C(O)F  32.2 ± 0.5  22.8 ± 0.5
O=C(F)OC1CN1>>O=CCNC(=O)F  39.4 ± 0.5  -26.2 ± 0.5
O=C(F)OC1CN1>>[CH2-]/[NH+]=C/OC(=O)F  44.1 ± 0.5  27.8 ± 0.5
O=C(F)OC1CN1>>N=CCOC(=O)F  46.7 ± 0.5  -14.9 ± 0.5
O=C(F)OC1CN1>>C/N=C/OC(=O)F  60.3 ± 0.5  -14.4 ± 0.5
O=C(F)OC1CN1>>F.O=C1OC2CN12  61.0 ± 0.5  24.2 ± 0.5
O=C(F)OC1CN1>>C1=CN1.O=C(O)F  66.6 ± 0.5  56.2 ± 0.5
O=C(F)OC1CN1>>O[C@]1(F)O[C@@H]2CN21  87.5 ± 0.5  23.9 ± 0.5
C[SiH](C=O)NC=O>>C[SiH](C=O)OC=N  17.2 ± 0.5  3.9 ± 0.5
C[SiH](C=O)NC=O>>C[Si@H]1N=CO[C@@H]1O  48.7 ± 0.5  10.1 ± 0.5
C[SiH](C=O)NC=O>>C[Si-]1[NH+]=COC1O  64.1 ± 0.5  37.4 ± 0.5
C[SiH](C=O)NC=O>>C/[Si](=C/O)NC=O  64.1 ± 0.5  25.5 ± 0.5
C[C@H]1C=CN=C([C@H](C)C#N)C1>>CC1=CC=N[C@@H]([C@H](C)C#N)C1  43.8 ± 0.8  -2.1 ± 0.8
C[C@H]1C=CN=C([C@H](C)C#N)C1>>C[C@@H]1C=C([C@H](C)C#N)N=CC1  44.7 ± 0.8  0.5 ± 0.8
C[C@H]1C=CN=C([C@H](C)C#N)C1>>C=C(/N=C\C=C\C)C(C)C#N  51.1 ± 0.8  19.7 ± 0.8
C[C@H]1C=CN=C([C@H](C)C#N)C1>>C/C(C#N)=C1/CC(C)C=CN1  60.8 ± 0.8  -5.1 ± 0.8
C[C@H]1C=CN=C([C@H](C)C#N)C1>>C[C@H]1[C@H]2C=N[C@@H]([C@H](C)C#N)[C@@H]12  64.6 ± 0.8  12.0 ± 0.8
N=C1C(=N)[C@H]2CO[C@@H]12>>C=O.N=C1C=CC1=N  56.3 ± 2.1  7.1 ± 0.6
N=C1C(=N)[C@H]2CO[C@@H]12>>N#C[C@@H]1OC[C@@H]1C=N  80.8 ± 0.7  -19.2 ± 0.6
N=C1C(=N)[C@H]2CO[C@@H]12>>N#C[C@H]1CO[C@H]1C=N  81.2 ± 0.8  -21.6 ± 0.6
CC1CSCNO1>>C=NOC(C)CS  55.3 ± 0.5  7.0 ± 0.5
CC1CSCNO1>>CC1CSC[NH+]1[O-]  57.7 ± 2.1  14.3 ± 0.5
CC1CSCNO1>>CC(=O)CSCN  60.6 ± 2.1  -36.1 ± 0.5
CC1CSCNO1>>CC(O)CSC=N  67.3 ± 0.5  -31.2 ± 0.5
CC1CSCNO1>>C=CCSCNO  71.2 ± 0.5  15.5 ± 0.5
CC1CSCNO1>>C[C@H]1CS[C@H](N)O1  78.6 ± 0.5  -37.1 ± 0.5